Computed reactions and their energies (gas phase, no zero-point energy; relative to separate molecules; products apart, ions in contact; closed-shell steps only; machine-learned potential)

From NC12CN=C(OC[SiH3])CN1O2
→ NC1(O)CN=C(OC[SiH3])C=N1: ΔE -41.2 ± 0.8 kcal/mol
→ N=C1CN=C(OC[SiH3])CNO1: ΔE -0.1 ± 0.8 kcal/mol
→ N=C1CN=C(OC[SiH3])CN1O: ΔE -9.6 ± 0.8 kcal/mol
→ N[C@]1(O)[C@H]2N=C(OC[SiH3])CN21: ΔE -24.1 ± 0.8 kcal/mol

* * *

From NPSC1C[NH+]1[BH-]1CCC1
→ NPSC1CCCCBN1: ΔE -61.9 ± 0.7 kcal/mol

* * *

From CC[C@H]1CC(=N)N(C)[C@H]1C
→ CC[C@@H](CC#N)[C@H](C)NC: ΔE +12.3 ± 0.7 kcal/mol
→ CCC1C=C([NH-])[NH+](C)C1C: ΔE +44.6 ± 0.7 kcal/mol
→ CCC(CC=N)/C(C)=N/C: ΔE +22.4 ± 0.7 kcal/mol
→ C/C=C/C(C)N(C)C(C)=N: ΔE +23.3 ± 0.7 kcal/mol
→ CC[C@@H](C)[C@H](C)N(C)C#N: ΔE +16.5 ± 0.7 kcal/mol

* * *

From BrC1=NCCO1.C/N=N\S
→ C=NN(S)C1(Br)NCCO1: ΔE -9.5 ± 0.7 kcal/mol

* * *

From C=NC/C(Cl)=C(\O)NC
→ C=[NH+]C/C(Cl)=C(\[O-])NC: ΔE +18.8 ± 0.7 kcal/mol
→ CNC(=O)C1(Cl)CNC1: ΔE -15.5 ± 0.6 kcal/mol
→ C=NC/C(Cl)=C(\[O-])[NH2+]C: ΔE +19.1 ± 0.6 kcal/mol
→ C=NCC(Cl)C(=O)NC: ΔE -22.4 ± 0.6 kcal/mol
→ C=NCC(Cl)/C(O)=N/C: ΔE -5.1 ± 0.6 kcal/mol

* * *

From C=NC1=NC(OC)S1
→ C=NC(=S)/N=C/OC: ΔE -12.6 ± 0.6 kcal/mol
→ C=NC#N.COC=S: ΔE +4.7 ± 0.6 kcal/mol
→ C=NC1N=CS1.C=O: ΔE +19.2 ± 0.6 kcal/mol

* * *

From CN(C)/C(N=O)=N/CCl
→ CN(C)C(=N/O)/N=C/Cl: ΔE -19.3 ± 2.1 kcal/mol
→ CN(C)C(/N=C\Cl)=N/O: ΔE -20.4 ± 2.1 kcal/mol
→ CN(C)C(=[N+]=CCl)N[O-]: ΔE -7.6 ± 2.1 kcal/mol
→ C/N=C(\N=O)N(C)CCl: ΔE -2.8 ± 2.1 kcal/mol

* * *

From C#C/C=C(\N)OC
→ C=C=CC(=N)OC: ΔE -6.2 ± 0.5 kcal/mol
→ C#CC=C=N.CO: ΔE +33.7 ± 0.5 kcal/mol
→ C#CC(C)C(N)=O: ΔE -27.8 ± 0.5 kcal/mol
→ C=C=CC1(N)CO1: ΔE +11.9 ± 0.5 kcal/mol

* * *

From CC(C)(C)[SH+]/C=C\O
→ CC(C)(C)/[S+]=C/C=O.[H][H]: ΔE +42.6 ± 0.6 kcal/mol

* * *

From CBNOC(=C=O)/C=C\C
→ C=C/C=C(\C=O)ONBC: ΔE -10.1 ± 0.7 kcal/mol

* * *

From C[C@H](OCCO)[C@](C)(N)C=S
→ C/C(N)=C(/C)OCCO.C=S: ΔE +26.9 ± 0.8 kcal/mol
→ CC1OC(CO)[SH+][CH-]C1(C)N: ΔE +41.5 ± 0.8 kcal/mol
→ C[C@H](O)[C@@](C)(C=S)NCCO: ΔE -1.1 ± 0.8 kcal/mol
→ C=CO[C@@H](C)[C@](C)(N)C=S.O: ΔE +9.8 ± 0.8 kcal/mol

* * *

From O=C=C(Cl)CC1=CC1
→ O=C1[C@H]2CC23C[C@]13Cl: ΔE +2.1 ± 0.6 kcal/mol
→ O=CC1(Cl)CC12C=C2: ΔE +5.7 ± 0.6 kcal/mol